Addition, calculated reaction energy and barrier (gas phase, electronic energies; relative to separate molecules; machine-learned potential)

(reaction energy, barrier; kcal/mol)
C=CCC(=O)Cl.C=COC → COC(C)C/C=C\C(=O)Cl: -24.5 ± 0.7, 31.3 ± 0.7
C=[O+][O-].O=C(Cl)C[SiH3] → OOCO/C(Cl)=C\[SiH3]: -27.6 ± 0.6, 10.8 ± 0.6
CSCC(=O)Cl.c1cc[nH]c1 → CSCC(O)(Cl)n1cccc1: -5.5 ± 0.8, 50.1 ± 0.8
CCCC(=O)Cl.N → CCCC(N)(O)Cl: -3.5 ± 0.5, 34.9 ± 0.5
C#N.O=C(O)CCC(=O)Cl → N=COC(=O)CCC(=O)Cl: -1.3 ± 0.7, 24.3 ± 0.7
C=CC(=C)OC.O=C(Cl)Cc1ccc(F)cc1 → C=CC(C)(OC)O/C(Cl)=C\c1ccc(F)cc1: +2.3 ± 1.2, 28.4 ± 1.2